Lowest calculated barriers found (gas phase, no zero-point energy; products apart; closed-shell steps only)

Start: N/C=C1\NCCN1S

| product | barrier (kcal/mol) | reaction energy (kcal/mol) | kind |
|---|---|---|---|
| N=CC1=NCCN1S.[H][H] | 67.8 ± 0.6 | 22.5 ± 0.6 | loss of hydrogen |
| N/C=C1\[N-]CC[NH+]1S | 70.5 ± 0.6 | 47.4 ± 0.6 | hydrogen shift |

* * *

Start: C/C=N/C(C)(N)C(C)=N

| product | barrier (kcal/mol) | reaction energy (kcal/mol) | kind |
|---|---|---|---|
| C=C1N[C@H](C)N[C@]1(C)N | 57.5 ± 0.6 | -3.0 ± 0.6 |  |
| C/C=N/C(C)N.CC#N | 103.4 ± 0.7 | 6.6 ± 0.6 |  |

* * *

Start: OCNCS

| product | barrier (kcal/mol) | reaction energy (kcal/mol) | kind |
|---|---|---|---|
| OC[NH2+]C[S-] | 33.0 ± 0.4 | 18.6 ± 0.4 | [1,3] hydrogen shift |
| C=NCO.S | 43.9 ± 0.4 | 19.7 ± 0.3 | loss of hydrogen sulfide |
| C=O.NCS | 44.4 ± 0.4 | 17.5 ± 0.3 | loss of formaldehyde |
| C=NCS.O | 58.2 ± 0.3 | 13.9 ± 0.3 | loss of water |
| O=CNCS.[H][H] | 82.1 ± 0.3 | 8.7 ± 0.3 | loss of hydrogen |

* * *

Start: C#CCC(C)(P)Cl

| product | barrier (kcal/mol) | reaction energy (kcal/mol) | kind |
|---|---|---|---|
| C=C=C.CC(=P)Cl | 49.5 ± 0.5 | 22.4 ± 0.5 |  |
| C#CCC(C)=P.Cl | 50.8 ± 0.5 | 16.6 ± 0.5 | loss of hydrogen chloride |
| C#C/C=C(\C)P.Cl | 53.0 ± 0.5 | 14.2 ± 0.5 | loss of hydrogen chloride |
| C#CCC(=C)P.Cl | 55.5 ± 0.5 | 19.6 ± 0.5 | loss of hydrogen chloride |
| C=C(P)Cl.C=C=C | 60.7 ± 0.5 | 26.1 ± 0.5 |  |
| C.C#CCC(=P)Cl | 89.5 ± 2.1 | 22.2 ± 0.5 | loss of methane |